Calculated reaction path (electronic energies, gas phase; ±0.06 eV)

CC1=C[C@@H]2C[C@]12F → CC1=C(F)CC=C1 (ring opening)

Start (Å)
C 0.549 -0.403 2.006
C -0.101 0.060 0.757
C -1.292 -0.132 0.155
C -0.870 0.526 -1.150
C 0.362 -0.207 -1.686
C 0.464 0.697 -0.494
F 1.265 1.790 -0.510
H 1.341 -1.118 1.781
H 1.007 0.430 2.540
H -0.175 -0.882 2.661
H -2.142 -0.752 0.402
H -1.406 1.260 -1.728
H 0.783 0.207 -2.595
H 0.442 -1.280 -1.571

Saddle point (Å), 1.03 eV above the start
C 1.067 -0.550 1.748
C 0.457 -0.153 0.453
C 0.977 0.411 -0.645
C -0.124 0.630 -1.615
C -1.425 0.692 -0.874
C -1.007 -0.371 0.113
F -1.269 -1.651 -0.262
H 2.121 -0.285 1.783
H 0.975 -1.625 1.902
H 0.552 -0.062 2.578
H 2.012 0.665 -0.826
H -0.080 0.140 -2.583
H -2.296 0.412 -1.457
H -1.585 1.640 -0.367

Product (Å), -2.03 eV from the start
C 1.114 -0.831 1.597
C 0.364 -0.239 0.447
C 0.944 0.509 -0.680
C -0.019 0.905 -1.533
C -1.353 0.435 -1.028
C -0.957 -0.269 0.223
F -1.873 -0.847 1.011
H 2.180 -0.636 1.501
H 0.971 -1.909 1.648
H 0.779 -0.412 2.544
H 2.002 0.698 -0.782
H 0.117 1.467 -2.443
H -1.850 -0.237 -1.731
H -2.039 1.261 -0.826

Changing bonds at start, saddle and product (Å; atoms numbered as listed): C4–C6 1.50, 2.18, 2.31